Calculated reactions, lowest barriers found (electronic energies, gas phase; products apart; ±0.6 kcal/mol)

reactant: CCN(C)SC#CF
product: C/C=N\C.FC=C=S
reaction energy: -8 kcal/mol
barrier: 27 kcal/mol

reactant: CCN(C)SC#CF
product: C=NCC.FC=C=S
reaction energy: -7 kcal/mol
barrier: 28 kcal/mol